Computed reactions, easiest found (gas phase, electronic energies; products apart; closed-shell steps only)

CCN(CC)CC(C)O
1. CC[NH+](CC)C[C-](C)O; barrier 3.16 ± 0.03 eV, ΔE 2.96 ± 0.03 eV
2. C=CCN(CC)CC.O; barrier 3.25 ± 0.03 eV, ΔE 0.78 ± 0.03 eV
3. C/C=C/N(CC)CC.O; barrier 3.26 ± 0.03 eV, ΔE 0.50 ± 0.03 eV
4. CC=O.CCN(C)CC; barrier 3.88 ± 0.03 eV, ΔE 0.74 ± 0.03 eV
5. C.CCN(CC)CC=O; barrier 3.98 ± 0.03 eV, ΔE 0.66 ± 0.03 eV
6. CCN1CCC(C)C1.O; barrier 4.49 ± 0.09 eV, ΔE -0.08 ± 0.03 eV

CSC1(Br)NCC(=N)O1
1. Br.CSC1=NCC(=N)O1; barrier 0.34 ± 0.03 eV, ΔE 0.13 ± 0.03 eV
2. CS/C(Br)=N/CC(=N)O; barrier 1.93 ± 0.03 eV, ΔE -0.22 ± 0.03 eV
3. CS/C(Br)=N\CC(N)=O; barrier 2.37 ± 0.03 eV, ΔE -0.56 ± 0.03 eV
4. CS.N=C1CN=C(Br)O1; barrier 2.39 ± 0.03 eV, ΔE 0.71 ± 0.03 eV

CCSC1=C(SO)C1
1. C=C.OSC1CC1=S; barrier 2.13 ± 0.03 eV, ΔE 0.67 ± 0.02 eV
2. CCO.S=C1CC1=S; barrier 2.73 ± 0.03 eV, ΔE 0.59 ± 0.02 eV
3. C=C.OSC1=C(S)C1; barrier 3.02 ± 0.02 eV, ΔE 1.25 ± 0.02 eV

C/C=C(\S)ONC1(O)CC1
1. CC(NC1(O)CC1)C(=O)S; barrier 1.24 ± 0.09 eV, ΔE -2.32 ± 0.03 eV
2. CCC(=S)ONC1(O)CC1; barrier 2.38 ± 0.03 eV, ΔE -0.64 ± 0.03 eV
3. C/C=C(\S)ONC(=O)CC; barrier 2.47 ± 0.03 eV, ΔE -1.17 ± 0.03 eV
4. C/C=C(\S)O/N=C(\O)CC; barrier 2.79 ± 0.03 eV, ΔE -1.24 ± 0.03 eV
5. CC=C=S.ONC1(O)CC1; barrier 2.86 ± 0.03 eV, ΔE 0.80 ± 0.03 eV
6. C/C=C(\S)ON=C1CC1.O; barrier 2.91 ± 0.03 eV, ΔE 0.84 ± 0.03 eV

CC(=O)N=C=C=C=C1CO1
1. C=C=O.N#CC=C=C1CO1; barrier 1.84 ± 0.03 eV, ΔE -0.07 ± 0.03 eV

O/C(=N\Br)C1=CNC1
1. C=C(C=N)/C(O)=N/Br; barrier 1.28 ± 0.02 eV, ΔE -0.71 ± 0.02 eV
2. O/C(NBr)=C1\C=NC1; barrier 3.51 ± 0.03 eV, ΔE 0.57 ± 0.02 eV